Isomers by computed energy, kcal/mol (gas phase, no zero-point energy; best shapes found; ±0.6 kcal/mol)

CC(F)C(=O)N=C=O  0.0
O=C1N=C(O)CC1F  2.1
C/C(F)=C(\O)N=C=O  17.5
CC1O/C1=N/C(=O)F  32.2
CC1(F)O/C1=N/C=O  43.8

CS(=O)c1cc([SiH3])n[nH]1  0.0
CS(=O)C1C=C([SiH3])N=N1  25.8
[CH2-][S+](O)c1cc([SiH3])n[nH]1  27.1
C[S+](O[SiH3])c1c[c-]n[nH]1  67.5

CC(C)c1cc([N+](=O)[O-])[nH]n1  0.0
CC(C)c1cc(ON=O)[nH]n1  1.2
CC(C)C1=C/C(=[N+](\[O-])O)N=N1  25.2

CC(=O)c1cc([Si](C)(C)C)[nH]n1  0.0
C[Si](C)(C)c1cc(CC=O)n[nH]1  8.8
C[Si](C)(C)c1cc(C2CO2)n[nH]1  31.1
C[Si](C)(C)c1cc(C2CO2)[nH]n1  32.9

FCc1cc[nH]n1  0.0
FCc1ccn[nH]1  1.0
N=C=CC(=N)CF  25.4
FCC1C=CN=N1  29.2

O=CCc1cc(O)n[nH]1  0.0
O=C/C=C1\CC(O)=NN1  13.6
Oc1cc(C2CO2)[nH]n1  22.5
[O-]C1=N[NH+]=C(C2CO2)C1  46.2
OC1=C[C@H]([C@@H]2CO2)N=N1  51.0

CS(=O)(=O)c1ccn[nH]1  0.0
CS(=O)(=O)C(=N)C=C=N  22.9
C=S(=O)(O)c1ccn[nH]1  47.7

COC1(F)NCNO1  0.0
C=NOC(N)(F)OC  1.1
CO/C(F)=N/CNO  8.3

CC(=O)Cc1cc(C(N)=O)n[nH]1  0.0
C/C(O)=C/c1cc(C(N)=O)n[nH]1  5.9
CC(=O)Cc1cc(C(=N)O)n[nH]1  13.3

CN(C)[SiH](O)N(C)C  0.0
CN(C)N(C)[SiH](C)O  30.9
CN([NH+](C)C)[Si-](C)O  82.7